[1,6] hydrogen shift: 5 computed examples (electronic energies, gas phase; closed-shell steps only)

barrier in kcal/mol
- CC(=[OH+])OCC(=O)O → C=C(O)OCC(O)=[OH+]: 36 ± 1
- C=C([SiH2]O)P(C)/C=C/C → C=C/C=P(/C)=C(\C)[SiH2]O: 60 ± 1
- NP1C(=S)C2CN=C1C2 → NP1=C2CC(C=N2)C=1S: 42 ± 1
- CC1C=C=NC=C1 → CC1=C[C]N=CC1: 48 ± 1
- C=NCP(#CC#[N+][S-])CC → C=NCP(=C=C=NS)=CC: 41 ± 2